Isomers, calculated energies in kcal/mol (gas phase, no zero-point energy; best shapes found; machine-learned potential)

| isomer | energy |
|---|---|
| OC(=S)NCl | 0.0 |
| OC1(Cl)NS1 | 10.1 ± 0.3 |
| ONC(=S)Cl | 17.0 ± 0.3 |
| O/N=C(/S)Cl | 21.0 ± 0.3 |

| isomer | energy |
|---|---|
| CC1=CC(C)(O)CN1 | 0.0 |
| C/C=C1/NCC1(C)O | 23.2 ± 0.6 |
| CC#CC(C)(O)CN | 27.3 ± 0.6 |
| C/C=C1/OC1(C)CN | 33.9 ± 0.6 |

| isomer | energy |
|---|---|
| C[C@@H]1COC[Si@]1(C)Br | 0.0 |
| C=C(C)[Si](C)(Br)CO | 5.4 ± 0.6 |
| COC/C(C)=[Si](/C)Br | 42.9 ± 0.6 |
| CCCO/C=[Si](\C)Br | 45.3 ± 0.6 |
| C=[Si](Br)C(C)COC | 45.5 ± 0.6 |

| isomer | energy |
|---|---|
| C=NC(C)(/C=C/CC)CC | 0.0 |
| C=NC(C)(CC)C(=C)CC | 0.8 ± 0.7 |
| C=NC(C)(CC)/C(C)=C\C | 2.6 ± 0.7 |
| C=N[C@@](C)(CC)[C@@H]1C[C@H]1C | 4.8 ± 0.7 |

| isomer | energy |
|---|---|
| C[C@H]1[C@](F)(C(F)=S)[C@]1(N)OO | 0.0 |
| C[C@@H]1[C@](F)(C(F)=S)[C@]1(N)OO | 1.9 ± 0.8 |
| C=CC(N)(OO)/C(F)=C(\F)S | 7.7 ± 0.8 |

| isomer | energy |
|---|---|
| CN(C)C(=N)CC(F)(F)F | 0.0 |
| CN(C)CC(=N)C(F)(F)F | 13.9 ± 0.7 |
| CN(C)/C=C(/N)C(F)(F)F | 19.2 ± 0.7 |
| CN(C)[C@@H]1N[C@@H]1C(F)(F)F | 28.5 ± 0.7 |